Calculated barriers (gas phase, electronic energies; machine-learned potential, ±4 kJ/mol)

reactant: OC([O:2][CH2:1]c1ccc(Cl)c[cH:4]1)=[O:3]
product: OC(=[O:2])[O:3][CH:4]1C=C(Cl)C=CC1=[CH2:1]
bonds: broken C1–O2; formed O3–C4
barrier: 227 kJ/mol

reactant: O=C(OC[c:2]1ccc(Cl)c[cH:3]1)[OH:1]
product: O=C1OC[C:2]2(C=CC(Cl)=C[CH2:3]2)[O:1]1
bonds: broken O1–H4; formed O1–C2, C3–H4
barrier: 301 kJ/mol

reactant: O[C:1](OCc1c[cH:3]c(Cl)c[cH:4]1)=[O:2]
product: O[C@:1]12OCC3=C[C@H:3](C(Cl)=C[C@H:4]31)[O:2]2
bonds: formed C1–C4, O2–C3
barrier: 369 kJ/mol

reactant: O=[C:3](O)[O:2][CH2:1]c1ccc(Cl)cc1
product: Clc1ccc([CH:1]=[O:2])cc1.O=[CH:3]O
bonds: broken C1–H4, O2–C3; formed C3–H4
barrier: 371 kJ/mol

reactant: O[C:3]([O:2][CH2:1]c1ccc(Cl)cc1)=[O:4]
product: Clc1ccc([CH:1]=[O:2])cc1.O[C:3][OH:4]
bonds: broken C1–H5, O2–C3; formed O4–H5
barrier: 430 kJ/mol

reactant: O=C(O)OCc1c[cH:1]c(Cl)[cH:2]c1
product: O=C(O)OCC1=C[CH2:1]C(Cl)=[C:2]=C1
bonds: broken C2–H3; formed C1–H3
barrier: 474 kJ/mol